Loss of hydrogen sulfide: 12 computed examples (gas phase, electronic energies; products apart; closed-shell steps only; ±0.02 eV)

(reaction energy; eV)
- CN/C=C\CS → C=C/C=N/C.S: 0.63
- CN/C(=C\CS)CCl → C=C/C(CCl)=N/C.S: 0.78
- O=C/C(=C/O)SS → O=CC(=S)C=O.S: 1.35
- CNC=C=C(C)S → CC#C/C=N/C.S: 0.71
- NPC(O)(F)S → NPC(=O)F.S: -0.07
- C#CC#CCC(N)S → C#CC#CCC=N.S: 0.83
- NCC(=O)C(=O)S → O=C1CNC1=O.S: 0.83
- C#CC#CCC(N)S → C#CC#C/C=C/N.S: 0.63
- NPC(O)(F)S → N/P=C(/O)F.S: 0.97
- CN1CCCC(S)O1 → CN1CCC=CO1.S: 0.89
- C=C(N)[C@H](CC)[C@](C)(N)S → C=C(N)C(CC)C(=C)N.S: 0.71
- C[C@]1(Br)C(C=N)=CC[C@H]1S → CC1(Br)C=CC=C1C=N.S: 0.76